Calculated reactions, lowest barriers found (electronic energies, gas phase; relative to the pair in contact; products in contact; closed-shell steps only; from a machine-learned potential)

C=[O+]C.CC#CCC(=O)F
  C=O.CC#CC/C(F)=[O+]/C   barrier 230 ± 3 kJ/mol, energy change +22 ± 3 kJ/mol  (substitution at carbon)
  C=O.CC#CCC#[O+].CF   barrier 249 ± 3 kJ/mol, energy change +55 ± 3 kJ/mol  (loss of fluoromethane)

C=[O+]C.CC(=O)F
  CC#[O+].COCF   barrier 56 ± 2 kJ/mol, energy change +31 ± 2 kJ/mol  (halogen transfer)
  C=[O+]COC(C)F   barrier 151 ± 2 kJ/mol, energy change +56 ± 2 kJ/mol  (addition)

C=[O+]C.CC(=O)CC(=O)F
  C/[O+]=C(\F)CC(C)=O.C=O   barrier 222 ± 3 kJ/mol, energy change +51 ± 3 kJ/mol  (substitution at carbon)
  C/[O+]=C(/C)CC(=O)F.C=O   barrier 227 ± 3 kJ/mol, energy change +28 ± 3 kJ/mol  (substitution at carbon)
  C=O.CC(=O)CC#[O+].CF   barrier 251 ± 3 kJ/mol, energy change +70 ± 3 kJ/mol  (loss of fluoromethane)
  C=[O+]CC(O)(F)CC(C)=O   barrier 272 ± 3 kJ/mol, energy change +38 ± 3 kJ/mol  (addition)

O=C(F)Cc1ccccc1.O=N[O-]
  O=NO.[O-]/C(F)=C/c1ccccc1   barrier 38 ± 4 kJ/mol, energy change +22 ± 4 kJ/mol  (hydrogen transfer between molecules)
  C=C([O-])F.O=NOc1ccccc1   barrier 244 ± 4 kJ/mol, energy change +141 ± 4 kJ/mol  (substitution at carbon)

C#CCCC(=O)F.O=N[O-]
  O=NO/C=[C-]/CCC(=O)F   barrier 141 ± 3 kJ/mol, energy change +111 ± 3 kJ/mol  (addition)
  C#CCON=O.C=C([O-])F   barrier 200 ± 3 kJ/mol, energy change +129 ± 3 kJ/mol  (substitution at carbon)
  C#CCCN=O.O=C([O-])F   barrier 221 ± 3 kJ/mol, energy change -105 ± 3 kJ/mol

CC(=O)F.O=N[O-]
  C=C([O-])F.O=NO   barrier 82 ± 2 kJ/mol, energy change +71 ± 2 kJ/mol  (hydrogen transfer between molecules)
  CON=O.[C-]#[O+].[F-]   barrier 242 ± 2 kJ/mol, energy change +156 ± 2 kJ/mol  (loss of fluoride)

O=C(F)Cc1ccc(C(F)(F)F)cc1.O=N[O-]
  O=NO.[O-]/C(F)=C/c1ccc(C(F)(F)F)cc1   barrier 39 ± 5 kJ/mol, energy change +21 ± 5 kJ/mol  (hydrogen transfer between molecules)
  O=NOCC([O-])(F)c1ccc(C(F)(F)F)cc1   barrier 265 ± 5 kJ/mol, energy change +92 ± 5 kJ/mol

O=C(F)CC(F)F.O=[N+]=O
  O=[N+](O)O/C(F)=C/C(F)F   barrier 292 ± 3 kJ/mol, energy change +223 ± 3 kJ/mol  (addition)

C=C(C)CC(=O)F.O=[N+]=O
  C=C(CO[NH+]=O)CC(=O)F   barrier 81 ± 3 kJ/mol, energy change -95 ± 3 kJ/mol  (addition)
  C=C(C)[C@H]1O[N+](=O)O[C@@H]1F   barrier 226 ± 3 kJ/mol, energy change +84 ± 3 kJ/mol

O=C(F)CO.O=[N+]=O
  N#[O+].O=C(F)C[OH+][O-]   barrier 236 ± 3 kJ/mol, energy change +206 ± 2 kJ/mol  (substitution at oxygen)

C#CCC(=O)F.O=[N+]=O
  O=C(F)C=C=C[N+](=O)O   barrier 70 ± 3 kJ/mol, energy change -117 ± 3 kJ/mol  (addition)
  O=[NH+]OC=C=CC(=O)F   barrier 155 ± 3 kJ/mol, energy change -44 ± 3 kJ/mol  (addition)
  C#CC/C(F)=[O+]\[O-].N#[O+]   barrier 209 ± 3 kJ/mol, energy change +166 ± 3 kJ/mol  (substitution at oxygen)

O=C(F)CCCO.O=[N+]=O
  O=[N+]([O-])O[C@H](F)[C@@H]1CC[OH+]1   barrier 239 ± 3 kJ/mol, energy change +121 ± 3 kJ/mol